Computed reactant, transition state and product (gas phase, no zero-point energy; from a machine-learned potential, ±2 kJ/mol)

C#CCOC(C)=S → C=C=CSC(C)=O ([3,3] sigmatropic shift)

13
reactant, positions in Å
C -2.01 -1.23 -0.18
C -0.66 -0.81 0.31
S -0.14 -0.94 1.84
O 0.05 -0.32 -0.71
C 1.36 0.18 -0.45
C 1.33 1.52 0.13
C 1.31 2.63 0.59
H -2.49 -0.39 -0.68
H -1.89 -2.03 -0.92
H -2.62 -1.58 0.64
H 1.84 0.21 -1.43
H 1.89 -0.51 0.21
H 1.28 3.61 1.01

13
transition state, 135 kJ/mol above the reactant
C -1.97 -1.04 -0.04
C -0.60 -0.51 0.25
S -0.30 0.20 1.75
O 0.22 -0.61 -0.72
C 1.55 0.28 -0.86
C 1.58 1.46 -0.05
C 0.97 1.62 1.08
H -2.56 -0.25 -0.50
H -1.91 -1.88 -0.73
H -2.46 -1.34 0.88
H 1.50 0.43 -1.93
H 2.33 -0.43 -0.59
H 0.91 2.39 1.82

13
product, -59 kJ/mol relative to the reactant
C -2.32 -1.25 0.23
C -1.18 -0.30 -0.03
S -0.45 0.30 1.49
O -0.81 0.00 -1.13
C 2.62 0.54 -0.79
C 1.72 0.98 0.05
C 0.79 1.39 0.87
H -3.19 -0.92 -0.33
H -2.04 -2.24 -0.13
H -2.57 -1.32 1.29
H 2.40 0.51 -1.85
H 3.58 0.20 -0.45
H 0.70 2.43 1.16

Changing bonds at start, saddle and product (Å; atoms numbered as listed): O4–C5 1.43, 1.61, 3.49; S3–C7 4.05, 2.02, 1.76